Computed reactions and their energies (gas phase, electronic energies; relative to separate molecules; products apart, ions in contact; closed-shell steps only)

Start: C[C@@H]1S[C@](C)(O)ON=C1CF
* CC(=O)O/N=C(/CF)C(C)S, ΔE = -4.6 ± 0.8 kcal/mol
* C/C=C(\CF)N=O.CC(O)=S, ΔE = +32.0 ± 0.8 kcal/mol
* CC(=O)SC(C)/C(CF)=N\O, ΔE = -7.3 ± 0.8 kcal/mol
* CC(=O)S[C@@H](C)[C@H](CF)N=O, ΔE = +9.9 ± 0.8 kcal/mol
* C=C(O)S[C@@H](C)[C@@H](CF)N=O, ΔE = +30.9 ± 0.8 kcal/mol
* C.CC1SC(=O)ON=C1CF, ΔE = +1.5 ± 0.8 kcal/mol

Start: BC1=COC1.NC1=CCC=N1
* NC1=[N+]=CCC1[BH2-]C1=COC1, ΔE = -12.7 ± 0.8 kcal/mol
* B[C@@]12CO[C@@H]1[C@H]1C[C@@H]2N=C1N, ΔE = -30.1 ± 0.8 kcal/mol
* [BH2-]=C1CO[C@@H]1[C@H]1CC=[N+]=C1N, ΔE = +6.6 ± 0.8 kcal/mol
* C=C([BH2-]C1CC=[N+]=C1N)C=O, ΔE = -41.5 ± 0.8 kcal/mol
* B[C@@H]1CO[C@H]1n1cccc1N, ΔE = -26.8 ± 0.8 kcal/mol

Start: CCSC(=N)C#COC
* CC=S.COC=C=C=N, ΔE = +20.4 ± 0.7 kcal/mol
* C=C.COC#CC(N)=S, ΔE = +16.7 ± 0.6 kcal/mol
* CCSC(=N)C(C)=C=O, ΔE = -43.3 ± 0.6 kcal/mol
* CCSC(N)=C=C1CO1, ΔE = +10.3 ± 0.6 kcal/mol
* CCSC(=C=C=O)NC, ΔE = -31.4 ± 0.6 kcal/mol

Start: N=C(ON=S)C1(Cl)CC1
* N#SNC(=O)C1(Cl)CC1, ΔE = -33.8 ± 0.7 kcal/mol
* O=C(NN=S)C1(Cl)CC1, ΔE = -31.6 ± 2.1 kcal/mol
* N=C(SN=O)C1(Cl)CC1, ΔE = -7.2 ± 0.7 kcal/mol
* Cl.N=C(ON=S)C1=CC1, ΔE = +43.1 ± 0.7 kcal/mol

Start: NC1C=CN/C(=N\O)C1
* N=C/C=C(/N)C/C=N/O, ΔE = +16.5 ± 0.6 kcal/mol
* C=CN/C(CC=N)=N\O, ΔE = +21.1 ± 0.6 kcal/mol
* C/C(=N/O)N/C=C\C=N, ΔE = +9.9 ± 0.6 kcal/mol

Start: CN1CCCC=C1Cl
* C=C.C=C/C(Cl)=N/C, ΔE = +31.4 ± 0.6 kcal/mol
* CC1CCCN=C1Cl, ΔE = -13.0 ± 0.6 kcal/mol
* C=CCC/C(Cl)=N/C, ΔE = +6.4 ± 0.6 kcal/mol

Start: OCC1COCS1
* SC1COCOC1, ΔE = +4.9 ± 0.5 kcal/mol
* C=C1COCS1.O, ΔE = +11.8 ± 0.5 kcal/mol
* OC1COCSC1, ΔE = -3.5 ± 0.5 kcal/mol
* C=O.OCC1CS1, ΔE = +25.3 ± 0.5 kcal/mol
* C=[O+]CC([S-])CO, ΔE = +67.2 ± 2.1 kcal/mol
* OC/C=C/OCS, ΔE = +17.1 ± 0.5 kcal/mol
* O/C=C/COCS, ΔE = +15.7 ± 0.5 kcal/mol
* C=C(CO)SCO, ΔE = +10.0 ± 0.5 kcal/mol
* C1CSCO1.C=O, ΔE = +21.6 ± 0.5 kcal/mol

Start: COC1=NCS1.NC(=O)C=C=O
* COC1(OC(=N)C=C=O)NCS1, ΔE = +10.5 ± 0.8 kcal/mol
* N/C(O)=C/C(=O)COC1=NCS1, ΔE = -22.1 ± 0.8 kcal/mol
* COC12SCN1OC(N)=CC2=O, ΔE = +25.4 ± 0.9 kcal/mol

Start: C=CC(F)NO.CC(C=N)ON
* C/C(=C\NCCC(F)NO)ON, ΔE = -16.8 ± 0.8 kcal/mol
* C[C@@H](C=N)ONCC[C@H](F)NO, ΔE = -23.4 ± 0.8 kcal/mol
* C[C@@H](C=N)ON[C@H](C)[C@H](F)NO, ΔE = -25.1 ± 0.8 kcal/mol

Start: C=NNC=C=O.NC12CN1CS2
* C=NNCC(=O)NC12CN1CS2, ΔE = -45.4 ± 0.8 kcal/mol

Start: C=C(Cl)N(N)C(Br)CC(C)C
* C/C(Cl)=[N+](\[NH-])C(Br)CC(C)C, ΔE = +20.4 ± 0.8 kcal/mol
* C#CN(N)C(Br)CC(C)C.Cl, ΔE = +36.4 ± 0.8 kcal/mol
* C/C(Cl)=[N+](/[NH-])C(Br)CC(C)C, ΔE = +16.5 ± 0.8 kcal/mol
* C=C(Cl)[NH+](N)/C=C/C(C)C.[Br-], ΔE = +36.1 ± 0.8 kcal/mol
* CC1(C)C[C@@H](Br)N(N)[C@@H](Cl)C1, ΔE = -18.1 ± 0.8 kcal/mol

Start: CCC(C)=C=NC
* C=C.CC#CNC, ΔE = +40.0 ± 0.5 kcal/mol
* C=C(/C=N/C)CC, ΔE = -10.2 ± 0.5 kcal/mol